Loss of propene: 10 computed examples (gas phase, electronic energies; products apart; closed-shell steps only; machine-learned potential, ±0.02 eV)

(reaction energy, barrier; eV)
CC(C)OC(=O)CC(F)F>>C=CC.O=C(O)CC(F)F  0.85  2.21
CC(C)CC(=O)OC(C)C>>C=CC.CC(C)CC(=O)O  0.82  2.25
CC(C)OC(=O)COc1ccccc1>>C=CC.O=C(O)COc1ccccc1  0.85  2.28
CC(C)OC(=O)CC1CCC1>>C=CC.O=C(O)CC1CCC1  0.82  2.26
CC(C)OC(=O)CCl>>C=CC.O=C(O)CCl  0.85  2.16
CCOC/C(=C\O)OC(C)C>>C=CC.CCOC/C(O)=C\O  0.82  2.92
CC(C[SiH3])OC(=O)CBr>>C=CC.O=C(CBr)O[SiH3]  -0.09  1.85
CC(C)OC(=O)CCO>>C=CC.O=C(O)CCO  0.83  2.37
CC(C)OC(=O)CCC(=O)O>>C=CC.O=C(O)CCC(=O)O  0.90  2.30
CC(C)OC(=O)CN>>C=CC.NCC(=O)O  0.83  2.26